Calculated barriers (electronic energies, gas phase; relative to separate molecules; closed-shell steps only; from a machine-learned potential)

reactant: C#C[C@H](C)[C@@H:1]1[CH2:2][O:3]1
product: C#CC(C)[CH2:1][CH:2]=[O:3]
bonds: broken C1-O3, C2-H4; formed C1-H4
barrier: 61.3 ± 2.0 kcal/mol

reactant: C#C[C@H](C)[C@@H:1]1[CH2:2][O:3]1
product: C#CC(C)[C:1]([CH3:2])=[O:3]
bonds: broken C1-H4, C2-O3; formed C2-H4
barrier: 61.4 ± 2.0 kcal/mol

---

reactant: ClC1=[CH:1]C[CH:2]=[CH:3][CH2:4]1
product: ClC1=[CH:4][CH2:3][C@H:2]2C[C@@H:1]12
bonds: broken C4-H5; formed C1-C2, C3-H5
barrier: 69.1 ± 0.5 kcal/mol

reactant: C1=C[CH2:3][C:2]([Cl:1])=CC1
product: C1=C[CH:3]=[C:2]=CC1.[ClH:1]
bonds: broken Cl1-C2, C3-H4; formed Cl1-H4
barrier: 92.0 ± 0.5 kcal/mol

---

reactant: CN/N=C1\OC[NH:1][CH:2]1[OH:3]
product: CN/N=C(\OC[NH2:1])[CH:2]=[O:3]
bonds: broken N1-C2, O3-H4; formed N1-H4
barrier: 46.4 ± 0.6 kcal/mol

reactant: CN/N=C1\OC[NH:1][CH:2]1[OH:3]
product: CN/N=C1\OC[N:1]=[CH:2]1.[OH2:3]
bonds: broken N1-H4, C2-O3; formed O3-H4
barrier: 50.8 ± 0.6 kcal/mol

reactant: CN/[N:1]=C1\OCN[CH:2]1O
product: CN[NH:1]C1=[C:2](O)NCO1
bonds: broken C2-H3; formed N1-H3
barrier: 82.8 ± 0.6 kcal/mol

---

reactant: C[C@H]1C[C@@H:4](C)[N:3]1[N:2]=C=[CH2:1]
product: C([CH3:1])#[N:2].CC1C[C:4](C)=[N:3]1
bonds: broken N2-N3, C4-H5; formed C1-H5
barrier: 31.1 ± 0.7 kcal/mol

reactant: C=C=N[N:1]1[C@@H](C)[CH2:3][C@H:2]1C
product: C=C=N[NH:1]C(C)/[CH:3]=[CH:2]/C
bonds: broken N1-C2, C3-H4; formed N1-H4
barrier: 74.3 ± 2.1 kcal/mol

reactant: C=C=N[N:1]1[C@H](C)C[C@@H:2]1[CH3:3]
product: C=C=N[NH:1]C(C)C[CH:2]=[CH2:3]
bonds: broken N1-C2, C3-H4; formed N1-H4
barrier: 75.8 ± 0.6 kcal/mol

---

reactant: C1OOO[CH:3]=[CH:2]1.CC(S)S[NH2:1]
product: C[C@@H](S)S[NH:1][C@@H:3]1OOOC[CH2:2]1
bonds: broken N1-H4; formed N1-C3, H4-C2
barrier: 58.1 ± 0.8 kcal/mol

reactant: C1OOO[CH:3]=[CH:2]1.CC(S)S[NH2:1]
product: C[C@@H](S)S[NH:1][C@H:3]1OOOC[CH2:2]1
bonds: broken N1-H4; formed N1-C3, H4-C2
barrier: 60.8 ± 0.8 kcal/mol

---

reactant: C[C@@:1]12C=C[C@@H:2]1N2
product: C[c:1]1cc[cH:2][nH]1
bonds: broken C1-C2
barrier: 32.1 ± 2.1 kcal/mol

reactant: C[C@:1]12C=[CH:2][C@H:3]1[NH:4]2
product: C[C:1]1=C[CH2:2][C:3]1=[NH:4]
bonds: broken C1-N4, C3-H5; formed C2-H5
barrier: 51.3 ± 2.0 kcal/mol

reactant: C[C@]12C=[CH:1][C@H:2]1[NH:3]2
product: CC1(C=[CH2:1])[CH:2]=[N:3]1
bonds: broken C1-C2, N3-H4; formed C1-H4
barrier: 67.7 ± 2.0 kcal/mol

---

reactant: C[C:2](N1CS1)=[O:3].C[NH:1]C(S)CCl
product: C[N:1]([C@@H](S)CCl)[C@@:2](C)(N1CS1)[OH:3]
bonds: broken N1-H4; formed N1-C2, H4-O3
barrier: 46.8 ± 0.8 kcal/mol

---

reactant: CN(C)C([CH3:1])=[S:2].C[C:3]1=[C:4](CCl)O1
product: CN(C)C(=[CH2:1])[S:2][C@:4]1(CCl)O[C@H:3]1C
bonds: broken C1-H5; formed S2-C4, H5-C3
barrier: 10.4 ± 0.8 kcal/mol